N#CC[SiH2]Cl with 6 partners: lowest calculated barriers found (electronic energies, gas phase; reactants and products apart; ±3 kJ/mol)

- 2-methoxybutadiene → CO/C(C)=C/C[SiH](Cl)CC#N (barrier 134 kJ/mol, reaction energy -148 kJ/mol)
- phenol → Cl.N#CC[SiH2]Oc1ccccc1 (barrier 89 kJ/mol, reaction energy 3 kJ/mol)
- hydrazoic acid → [N-]=[N+]=NC(=N)C[SiH2]Cl (barrier 92 kJ/mol, reaction energy -41 kJ/mol)
- hydroxyborane → N#CC[SiH2][OH+][BH2-]Cl (barrier 59 kJ/mol, reaction energy 1 kJ/mol)
- nitrone → CN1CN=C(C[SiH2]Cl)O1 (barrier 52 kJ/mol, reaction energy -102 kJ/mol)
- 1-methoxybutadiene → COC/C=C\C[SiH](Cl)CC#N (barrier 111 kJ/mol, reaction energy -114 kJ/mol)